Easiest reactions found, calculated (electronic energies, gas phase; closed-shell steps only; from a machine-learned potential, ±0.6 kcal/mol)

Reactant: C=C1SCNN/C1=N/C
Product: C=C1SCNN=C1NC
Barrier: 43.3 kcal/mol
Reaction energy: -6.3 kcal/mol

Reactant: C=C1SCNN/C1=N/C
Product: C=NC1=C(C)SCNN1
Barrier: 44.3 kcal/mol
Reaction energy: -0.2 kcal/mol